[4+2] cycloaddition: 6 computed examples (electronic energies, gas phase; relative to separate molecules)

barrier, reaction energy in kJ/mol
C#CC1=CCC1.NC#CN=S | C#C[C@]12CC[C@H]1C(N)=C=NS2 | 42 ± 9 | -184 ± 9
C/C=C1/CCN1.C=C(C=O)CCl | C[C@H]1CC(CCl)=CO[C@]12CCN2 | 51 ± 4 | -144 ± 4
O=C(Br)C#CO.O=CON=S | OC1=C=C(Br)OC(ON=S)O1 | 134 ± 3 | 19 ± 3
FC1=CB1.Nc1nnco1 | N[C@]12N=N[C@H](O1)[C@@H]1B[C@@]12F | 153 ± 3 | 49 ± 3
C=CF.O=C=C=C(F)Cl | F[C@H]1C[C@@](F)(Cl)C#CO1 | 176 ± 3 | 88 ± 3
C/C=C1/C=CO1.NC(N)=CC=O | C[C@H]1C2=C[C@@H](O2)[C@@H](C=O)C1(N)N | 190 ± 4 | 93 ± 4